Computed activation energies (electronic energies, gas phase; closed-shell steps only; machine-learned potential)

From CCC/C(S)=C(\C)O
  CCCC(S)C(C)=O   Ea = 1.61 ± 0.02 eV
  CCCC(=S)C(C)=O.[H][H]   Ea = 2.70 ± 0.02 eV  (loss of hydrogen)
  C=C.C=C(S)C(C)O   Ea = 2.87 ± 0.02 eV  (loss of ethylene)
  C=C=C(S)CCC.O   Ea = 3.69 ± 0.02 eV  (loss of water)
  C.CCCC(S)=C=O   Ea = 4.12 ± 0.03 eV  (loss of methane)

From BNN(C)/C(SO)=C(\C)O
  BNN(C)C(=S)C(C)=O.O   Ea = 1.15 ± 0.03 eV  (loss of water)
  B=N.C/N=C(\SO)C(C)O   Ea = 2.24 ± 0.03 eV
  BN/N=C(\SO)C(=C)O.C   Ea = 2.94 ± 0.09 eV  (loss of methane)

From CC/C(=C/C(C)COC)OC
  C/C=C/C(CC)(COC)OC   Ea = 3.07 ± 0.09 eV  ([1,3] shift of a group)
  C=C(C)/C=C(/CC)OC.CO   Ea = 3.19 ± 0.02 eV  (loss of methanol)
  C=O.CC/C=C/C(C)COC   Ea = 4.55 ± 0.02 eV  (loss of formaldehyde)